Lowest calculated barriers found (electronic energies, gas phase; reactants and products apart; closed-shell steps only; from a machine-learned potential)

CCC(=N)C1CCSC1

| product | barrier (kcal/mol) | reaction energy (kcal/mol) |
|---|---|---|
| CC/C(N)=C1/CCSC1 | 68.8 ± 0.6 | +2.2 ± 0.6 |
| C=C(CCS)C(=N)CC | 75.3 ± 0.6 | +14.1 ± 0.6 |
| C=CC(CS)C(=N)CC | 79.0 ± 2.1 | +21.2 ± 0.7 |
| C/C=C(/N)C1CCSC1 | 87.5 ± 0.7 | +4.0 ± 0.6 |
| C1CCSC1.CCC#N | 99.1 ± 0.7 | +5.2 ± 0.6 |
| CC.N#CC1CCSC1 | 99.5 ± 0.6 | +5.9 ± 0.6 |

CC(=O)CC(F)Cl

| product | barrier (kcal/mol) | reaction energy (kcal/mol) |
|---|---|---|
| CC(=O)/C=C\F.Cl | 59.7 ± 0.5 | +21.4 ± 0.5 |
| CC(=O)/C=C/Cl.F | 62.0 ± 0.5 | +13.3 ± 0.5 |
| C=CCl.CC(=O)F | 62.5 ± 0.5 | +11.6 ± 0.5 |
| CC(=O)/C=C\Cl.F | 66.5 ± 0.5 | +15.4 ± 0.5 |
| C/C(O)=C\C(F)Cl | 68.0 ± 0.5 | +10.4 ± 0.5 |
| C=C(O)CC(F)Cl | 71.4 ± 0.5 | +11.5 ± 0.5 |
| CC(=O)C(F)CCl | 80.0 ± 0.5 | +2.9 ± 0.5 |
| C=C=O.CC(F)Cl | 92.1 ± 0.5 | +25.8 ± 0.5 |
| C.O=C=CC(F)Cl | 92.7 ± 0.5 | +27.9 ± 0.5 |
| CC(=O)C(Cl)CF | 96.8 ± 0.5 | +3.8 ± 0.5 |

CCC#CC#N.CN(C)/C=N/O

| product | barrier (kcal/mol) | reaction energy (kcal/mol) |
|---|---|---|
| CC/C=C(\C#N)C(N=O)N(C)C | 33.3 ± 0.8 | -13.7 ± 0.8 |
| CC/C(=C\C#N)C(N=O)N(C)C | 36.8 ± 0.8 | -13.1 ± 0.8 |
| CC/C=C(\C#N)O/N=C/N(C)C | 50.8 ± 0.8 | -28.4 ± 0.8 |

BrC1N=NCO1.C=NC1CC1=C

| product | barrier (kcal/mol) | reaction energy (kcal/mol) |
|---|---|---|
| C=N[C@@H]1C[C@H]1CN1N=CO[C@@H]1Br | 31.4 ± 0.9 | -45.4 ± 0.8 |
| C=N[C@@H]1C[C@]1(C)N1N=CO[C@@H]1Br | 33.4 ± 0.8 | -44.4 ± 0.8 |
| C=N[C@@H]1C[C@@]1(C)N1COC(Br)=N1 | 37.4 ± 0.8 | -33.8 ± 0.8 |
| C=N[C@@H]1C[C@]1(C)N1COC(Br)=N1 | 41.7 ± 0.8 | -31.4 ± 0.8 |

O=C(Cl)[BH2-]SC1=[NH+]S1

| product | barrier (kcal/mol) | reaction energy (kcal/mol) |
|---|---|---|
| S=C1NS1.[O+]#C[BH2-]Cl | 9.7 ± 0.6 | -8.1 ± 0.6 |
| O=C(Cl)[BH2-][S+]=C=NS | 41.4 ± 0.6 | -18.0 ± 0.6 |

C=C(C#CCl)C1(C)CC1

| product | barrier (kcal/mol) | reaction energy (kcal/mol) |
|---|---|---|
| C=C/C(C)=C(\C)C#CCl | 63.4 ± 2.1 | -11.4 ± 0.6 |
| CC1(C#CCl)CC12CC2 | 79.0 ± 2.1 | +14.6 ± 0.6 |

C[C@@H]1C/C1=C(/Cl)[C@H](N)O

| product | barrier (kcal/mol) | reaction energy (kcal/mol) |
|---|---|---|
| CC1C/C1=C(/Cl)C=N.O | 51.2 ± 0.6 | +9.3 ± 0.6 |
| CC1C/C1=C/Cl.NC=O | 66.0 ± 0.6 | +1.9 ± 0.6 |

CN(CO)[C@@H](S)[C@@H](N)P

| product | barrier (kcal/mol) | reaction energy (kcal/mol) |
|---|---|---|
| C[NH+](CO)C([S-])C(N)P | 29.4 ± 0.6 | +8.3 ± 0.6 |
| C=O.CN[C@@H](S)[C@@H](N)P | 39.8 ± 0.6 | +16.6 ± 0.6 |
| CN(C=S)CO.[NH3+][CH-]P | 46.1 ± 0.6 | +57.8 ± 0.6 |